Computed reactions and their energies (gas phase, electronic energies; products apart; ±0.5 kcal/mol)

From CNC(C)(F)PBr

| product | reaction energy (kcal/mol) | kind |
|---|---|---|
| CN/C(C)=P/Br.F | +4.6 | loss of hydrogen fluoride |
| C/N=C(/C)PBr.F | +12.0 | loss of hydrogen fluoride |
| CNPC(C)(F)Br | +10.7 |  |
| C/N=C(\C)F.PBr | +18.2 |  |
| CNC(F)CPBr | -2.1 |  |
| C.C/N=C(/F)PBr | +18.4 | loss of methane |

From O=C(Br)CCBr

| product | reaction energy (kcal/mol) | kind |
|---|---|---|
| Br.O=C=CCBr | +29.6 | loss of hydrogen bromide |
| Br.C=CC(=O)Br | +20.1 | loss of hydrogen bromide |
| C=C.O=C(Br)Br | +31.3 | loss of ethylene |
| O/C(Br)=C/CBr | +18.5 | [1,3] hydrogen shift |
| O/C(Br)=C\CBr | +18.3 | [1,3] hydrogen shift |
| BrCCBr.[C-]#[O+] | +9.3 | loss of carbon monoxide |
| O=C(CBr)CBr | +8.9 |  |